Isomers, calculated energies in kcal/mol (gas phase, electronic energies; best shapes found)

C=C(OC)C1CNCCC1=O < C=C(OC)C(=C=O)CNCC < CCNC1C(=O)/C1=C(/C)OC
0.0, 21.4 ± 0.8, 42.7 ± 0.8

C/C=C/C(=C/N)CC=O < C=C(O)/C(C=N)=C\CC < C/C=C/C(C)(C=N)C=O < C/C=C/[C@]1(C=N)C[C@H]1O
0.0, 5.5 ± 0.6, 6.5 ± 0.6, 18.9 ± 0.6

O/C=N/CN[Si](O)(F)Br < O/C=N/C[Si](O)(F)NBr < O=CNC[Si](F)(Br)NO < O/C=N/C[Si](F)(Br)NO < C=N[C@H](O)[Si@](F)(Br)NO
0.0, 47.5 ± 0.7, 58.8 ± 0.6, 74.3 ± 0.6, 90.8 ± 0.6

NPO/N=C1/CC1=O < NPC1(N=O)CC1=O < [NH2+]=PC1(N[O-])CC1=O
0.0, 8.6 ± 0.6, 20.2 ± 2.1

CC#CC1([SiH3])C=CNC=C1F < CC#C[C@]1([SiH3])C=CN=C[C@@H]1F < CC=C=C([SiH3])C1C=NC=C1F < C=C=C=C([SiH3])C1(F)CC=NC1 < CC#C[C@]1([SiH3])[C@@H]2C=NC[C@@]21F < C=C=C=C([SiH3])[C@@H]1C=NC[C@H]1F
0.0, 0.6 ± 0.8, 1.8 ± 0.8, 4.9 ± 0.8, 6.3 ± 0.8, 8.1 ± 0.8

CNCSCC=C=O < CNCSCC#CO < C[NH+]1CSC[C-]=C1O
0.0, 31.1 ± 0.6, 47.3 ± 0.6